Lowest calculated barriers found (gas phase, electronic energies; relative to separate molecules; products apart, ions in contact; closed-shell steps only; from a machine-learned potential)

From C/N=C(\C)C(C)(F)OC

| product | barrier (kcal/mol) | reaction energy (kcal/mol) |
|---|---|---|
| C=O.CN/C(C)=C(\C)F | 57.9 ± 0.6 | 24.8 ± 0.6 |
| C=N/C(C)=C(\C)OC.F | 68.0 ± 0.7 | 23.8 ± 0.6 |
| C=C(F)/C(C)=N/C.CO | 75.4 ± 0.6 | 26.5 ± 0.6 |
| CN[C@]1(C)CO[C@@]1(C)F | 77.8 ± 2.1 | 3.8 ± 0.6 |
| C=C(NC)C(C)(F)OC | 81.8 ± 0.6 | 2.7 ± 0.6 |
| C=N/C(C)=C(\C)F.CO | 93.4 ± 0.6 | 26.6 ± 0.6 |


From CC1COCC=C1F

| product | barrier (kcal/mol) | reaction energy (kcal/mol) |
|---|---|---|
| C=C(C)/C(F)=C\CO | 75.9 ± 0.6 | 12.5 ± 0.6 |
| C.FC1=CCOC=C1 | 86.7 ± 0.6 | 17.6 ± 0.6 |


From C1=NN=CNC1.NC1=C(Cl)CO1

| product | barrier (kcal/mol) | reaction energy (kcal/mol) |
|---|---|---|
| N=C1OC[C@]1(Cl)[C@H]1NCC=NN1 | 15.3 ± 0.8 | -34.9 ± 0.8 |
| N[C@]12OC[C@@]1(Cl)[C@H]1CN[C@@H]2N=N1 | 20.5 ± 0.8 | -35.5 ± 0.9 |
| ClC1=C(NC2CNC=NN2)OC1 | 34.5 ± 0.9 | -21.0 ± 0.8 |


From NC1ONC(S)=C1CF

| product | barrier (kcal/mol) | reaction energy (kcal/mol) |
|---|---|---|
| NC1O[NH2+]C([S-])=C1CF | 33.9 ± 0.6 | 11.2 ± 0.7 |
| FCc1conc1S.N | 35.5 ± 0.6 | -9.9 ± 0.6 |
| FCc1co[nH]c1=S.N | 48.7 ± 0.6 | -2.7 ± 0.6 |
| N[C@H]1ONC(=S)[C@@H]1CF | 51.4 ± 0.6 | -13.2 ± 0.6 |


From CCCC(F)CS

| product | barrier (kcal/mol) | reaction energy (kcal/mol) |
|---|---|---|
| CC/C=C/CS.F | 59.8 ± 0.5 | 14.6 ± 0.5 |
| CCC/C=C/S.F | 60.1 ± 0.5 | 14.9 ± 0.5 |
| C=C(F)CCC.S | 79.3 ± 2.1 | 19.9 ± 0.5 |
| CCCC(F)C=S.[H][H] | 84.4 ± 0.5 | 37.2 ± 0.5 |
| CCC/C(F)=C/S.[H][H] | 85.4 ± 0.5 | 34.8 ± 0.5 |
| C=C.CC(F)CS | 96.2 ± 2.1 | 25.4 ± 0.5 |
| CCCCC(F)S | 100.8 ± 0.6 | 1.7 ± 0.5 |


From C=C(C)/C=N\Cl.O/C=C(/O)S

| product | barrier (kcal/mol) | reaction energy (kcal/mol) |
|---|---|---|
| CC(C)(/C=N\Cl)C(O)C(=O)S | 21.0 ± 0.8 | -39.0 ± 0.8 |
| C[C@H](/C=N\Cl)C[C@@](O)(S)C=O | 33.7 ± 0.8 | -31.4 ± 0.8 |


From C=C(C)C1=C(/C(F)=C\S)C1

| product | barrier (kcal/mol) | reaction energy (kcal/mol) |
|---|---|---|
| C=C(C)C(C)=C=C(F)C=S | 38.0 ± 0.7 | -15.7 ± 0.7 |
| CC1=C2CC2=C(F)C(S)C1 | 65.8 ± 2.1 | -1.8 ± 0.7 |


From C#CC1(CC)CCC(=O)B1[SiH3]

| product | barrier (kcal/mol) | reaction energy (kcal/mol) |
|---|---|---|
| C#CC1([SiH3])CCC(=O)B1CC | 21.2 ± 0.8 | -17.5 ± 0.8 |
| C#CC1=CCC(=O)B1[SiH3].CC | 66.8 ± 2.1 | 11.2 ± 0.8 |
| C#CC1(CC)CC=C(O)B1[SiH3] | 68.7 ± 0.8 | -5.7 ± 0.8 |


From C/C=N\C(=S)C(Cl)=C=O

| product | barrier (kcal/mol) | reaction energy (kcal/mol) |
|---|---|---|
| C/C=N\C1=C(Cl)C(=O)S1 | 0.7 ± 0.6 | -5.0 ± 0.6 |
| CC1N=C(C(Cl)=C=O)S1 | 27.3 ± 0.6 | 4.3 ± 0.6 |
| C=C/N=C(\S)C(Cl)=C=O | 29.1 ± 0.6 | 8.2 ± 0.6 |
| CC(N=C=S)OC#CCl | 53.2 ± 0.6 | 31.2 ± 0.6 |


From CC1=NC(=C=CN)CCC1

| product | barrier (kcal/mol) | reaction energy (kcal/mol) |
|---|---|---|
| CC1=N/C(=C\C=N)CCC1 | 46.7 ± 0.7 | -22.0 ± 0.7 |
| CC1=CCCC(/C=C\N)=N1 | 55.8 ± 0.8 | -26.5 ± 0.7 |
| CC1CCCC2=C(C=N)N21 | 69.0 ± 0.8 | 39.2 ± 0.7 |


From CCN[C@]1(C)CO[C@](C)(Br)O1

| product | barrier (kcal/mol) | reaction energy (kcal/mol) |
|---|---|---|
| CC/[NH+]=C(\C)COC(C)=O.[Br-] | 5.7 ± 0.8 | -1.9 ± 0.9 |
| C=C(Br)OCC(C)(O)NCC | 82.7 ± 0.8 | 27.5 ± 0.8 |
| C.CC/N=C1/COC(C)(Br)O1 | 101.4 ± 0.8 | 15.2 ± 0.8 |


From C=C/C(C)=C\N.CN(O)C(=N)N

| product | barrier (kcal/mol) | reaction energy (kcal/mol) |
|---|---|---|
| CC1=CCN[C@](N)(N(C)O)[C@H]1N | 46.8 ± 0.8 | -17.0 ± 0.8 |